Partners for C#CCc1ccccn1: lowest computed barriers found (gas phase, no zero-point energy; relative to the pair in contact; products in contact; closed-shell steps only; from a machine-learned potential, ±0.7 kcal/mol)

bromide: BrCc1ccccn1.[C-]#C, barrier 66 kcal/mol, ΔE +60 kcal/mol
methoxide: CO.[CH-]=C=Cc1ccccn1, barrier 3 kcal/mol, ΔE -17 kcal/mol
methoxymethyl cation: C#CCc1cccc[n+]1C.C=O, barrier 42 kcal/mol, ΔE -37 kcal/mol
chloride: ClCc1ccccn1.[C-]#C, barrier 65 kcal/mol, ΔE +55 kcal/mol
hydroxide: C#CCc1c[c-]ccn1.O, barrier 3 kcal/mol, ΔE +1 kcal/mol